Partners for O/C=C\[SiH3]: lowest computed barriers found (electronic energies, gas phase; reactants and products apart; machine-learned potential)

| partner | products | barrier (kJ/mol) | reaction energy (kJ/mol) |
|---|---|---|---|
| hydrogen cyanide | N=CC([SiH3])C=O | 99 ± 2 | -62 ± 2 |
| isoprene | CC1=CC[C@@H]([SiH3])[C@@H](O)C1 | 107 ± 3 | -157 ± 3 |
| hydrogen chloride | OC(Cl)C[SiH3] | 111 ± 2 | -69 ± 1 |
| cyclopentadiene | O=C[C@@H]([SiH3])[C@@H]1C=CCC1 | 114 ± 3 | -102 ± 3 |
| phenol | O=C1C=CC=C[C@@H]1[C@@H](O)C[SiH3] | 139 ± 3 | -15 ± 3 |
| methylamine | CN[SiH2]/C=C\O.[H][H] | 169 ± 2 | -26 ± 2 |